Lowest calculated barriers found (electronic energies, gas phase; machine-learned potential)

reaction, barrier, reaction energy (kcal/mol)
O=C=C(O)C1NO1 -> O=C1C(O)=C[NH+]1[O-] | 26.5 ± 0.6 | 7.6 ± 0.5
O=C=C(O)C1NO1 -> O=C1O[C@H]2N[C@@]12O | 32.6 ± 2.1 | -41.0 ± 0.5
O=C=C(O)C1NO1 -> O=C=C(O)/C=[NH+]/[O-] | 37.7 ± 0.5 | -4.7 ± 0.5
O=C=C(O)C1NO1 -> O=CNOC#CO | 68.9 ± 0.8 | 20.4 ± 0.5